Ring closure (ring of 6), calculated reaction energy and barrier (gas phase, no zero-point energy; closed-shell steps only; from a machine-learned potential)

reaction energy, barrier in kcal/mol
- C=C(CCON=S)N=S → S=[N+]=C1CCON([S-])C1: -14 ± 2, 17 ± 2
- C=C(C)C#C/N=C/N → CC1=C=C=NC(N)C1: 38 ± 1, 79 ± 1
- C=C(Cl)C(=C)/C=C\C=N → C=C(Cl)C1=CC=CNC1: -16 ± 1, 19 ± 1
- C=CC=C=C=N → C1#CNCC=C1: 33 ± 1, 52 ± 1